Computed barriers for different R in [R]C1=CCC1 with hydrogen cyanide (addition) (electronic energies, gas phase; relative to separate molecules; lowest routes found; machine-learned potential, ±0.6 kcal/mol)

R = 2-hydroxyethyl: C#N.OCCC1=CCC1 → C=NC1(CCO)C=CC1

R,barrier / kcal/mol,reaction energy / kcal/mol
2-oxopropyl,44.4,-1.2
methyl,44.9,-1.4
cyclobutyl,45.3,-1.4
hydroxy,45.4,-1.0
H,45.4,-2.6
acetoxy,46.0,-3.0
2-hydroxyethyl,46.0,+0.8
dimethylphosphino,46.0,-1.2
fluoro,46.8,-5.9
2-furyl,47.3,+2.0
chloro,48.5,-3.2